Calculated relative energies of isomers, kcal/mol (electronic energies, gas phase; best shapes found; from a machine-learned potential)

isomer,energy
COC(C)C=P,0.0
COCCC=P,2.5 ± 0.4
CO[C@H]1C[C@@H]1P,9.1 ± 0.4

isomer,energy
C=CC1(C)N=CC=C1BC,0.0
CBC#C/C=N\C(C)=C/C,26.1 ± 0.7
C=C/C(C)=N\CC#CBC,30.3 ± 0.7
C=N/C(C)=C/CC#CBC,30.9 ± 0.7
CBC#C/C=N\C1(C)CC1,37.4 ± 0.7
CBC1=C=CN=C(C)C1C,38.1 ± 0.7

isomer,energy
CC(C=O)C(=C=S)C(=O)O,0.0
CCC(=O)SC#CC(=O)O,11.9 ± 0.7
CC(C=O)SC#CC(=O)O,21.2 ± 0.7
C=CC(O)SC#CC(=O)O,32.3 ± 0.7
C[C@H]1O[C@H]1SC#CC(=O)O,42.3 ± 0.7
O=C(O)[C@@H]1[C]S[C@@H]2O[C@@H]2C1,52.3 ± 0.7
C[C@H]1O[C@@]12SC2=C=C(O)O,72.3 ± 0.7

isomer,energy
N[C@H]1NC[C@H](O)C1=O,0.0
NC1NCC(O)=C1O,4.5 ± 0.6
NC1=C(O)C(O)CN1,5.2 ± 0.6
N=CC(=O)C(O)CN,9.0 ± 0.6
C=NC(N)C(=O)CO,11.3 ± 0.6
CNC(N)C(=O)C=O,12.3 ± 0.6
O[C@H]1CN[C@@H]2N[C@@]21O,20.3 ± 0.6

isomer,energy
CC=C=C/N=[NH+]\[O-],0.0
CC=C=C/N=[NH+]/[O-],5.6 ± 0.5
CC=C=CN1NO1,50.5 ± 0.5

isomer,energy
CC/C(C#N)=N/C,0.0
C/C=C(\C#N)NC,1.9 ± 0.5
C=[NH+][C-](C#N)CC,23.7 ± 0.5
C=CC(=C=N)NC,33.4 ± 0.5
C/C=C1\C(=N)N1C,46.2 ± 0.5

isomer,energy
CC#CC(=O)/C=C/CC,0.0
CC#C/C(O)=C\C1CC1,18.9 ± 0.4
CC#CC(O)=C=CCC,27.4 ± 0.4

isomer,energy
CC1=C(Cl)C[C@H]2S[C@H]2C1(C)C,0.0
CC1=C(Cl)CC=C(S)C1(C)C,2.8 ± 0.8
C=C1C(C)(C)[C@H](S)[C@@H]2C[C@]12Cl,18.5 ± 0.8

isomer,energy
C[C@]1(N)SC(=O)[C@@](C)(ON)S1,0.0
C[C@]1(ON)SC(=N)CS[C@@H]1O,18.8 ± 0.8
C/C(ON)=C(/O)SCC(N)=S,18.9 ± 0.8
C=C(N)SC(C)(ON)C(=O)S,21.5 ± 0.8
C=C(N)SC(C)(ON)C(O)=S,24.3 ± 0.8

isomer,energy
C=NC(=C)C#CCBr,0.0
BrCC#CC1=NCC1,4.1 ± 0.6
BrCC=C=C1CC=N1,6.9 ± 0.6
BrC=C=C=C1CCN1,14.2 ± 0.6